Computed activation energies (gas phase, electronic energies; from a machine-learned potential, ±0.4 kcal/mol)

# N[C@@H]1C[C@H](S)O1
  NC(O)CC=S   Ea = 34.3 kcal/mol
  C=CN.O=CS   Ea = 37.1 kcal/mol
  C=CS.NC=O   Ea = 52.5 kcal/mol